Calculated relative energies of isomers, kcal/mol (gas phase, electronic energies; best shapes found; ±0.5 kcal/mol)

isomer,energy
N[C@@H]1NCSC[C@@H]1F,0
CN1SC[C@H](F)[C@@H]1N,17
C=N[C@@H](N)[C@@H](F)CS,17

isomer,energy
C=C1CCC(C)O1,0
C/C=C/CC(C)=O,0
C=CC(C)C(C)=O,1
C[C@@H]1C=C[C@@H](C)O1,4
C/C=C/C=C(/C)O,6
C=C(O)C/C=C/C,11
C=C[C@@H]1C[C@]1(C)O,22
C=C[C@@H]1C[C@@]1(C)O,22
C[C@@H]1O[C@]2(C)C[C@H]12,33